Computed activation energies (gas phase, electronic energies; relative to separate molecules)

BC.ClCC1CO1
  CB[C@H](Cl)[C@H]1CO1.[H][H]   Ea = 25.0 ± 0.5 kcal/mol

* * *

C=P(C)(C)C.FCCCl
  CP(C)(C)(C)C(Cl)CF   Ea = 24.9 ± 0.6 kcal/mol
  CP(C)(C)(F)CCCCl   Ea = 51.3 ± 0.7 kcal/mol

* * *

C=P(C)(C)C.COCCCl
  COC(CCl)P(C)(C)(C)C   Ea = 38.3 ± 0.7 kcal/mol
  CP(C)(C)(C)COCCCl   Ea = 40.9 ± 0.7 kcal/mol
  CCOCCCl.CP(C)C   Ea = 58.0 ± 2.1 kcal/mol
  COP(C)(C)(C)CCCCl   Ea = 63.6 ± 0.7 kcal/mol
  CCP(C)(C)(C)OCCCl   Ea = 63.7 ± 0.8 kcal/mol
  CO.CP(C)(C)=CCCCl   Ea = 71.3 ± 0.7 kcal/mol